Calculated reactions (gas phase, electronic energies; reactants and products apart; closed-shell steps only; machine-learned potential)

reactant: C1C(N=[O:3])=[CH:4]1.O=CS[CH:1]=[S:2]
product: O=CS[C@H:1]1[S:2][O:3]N=C2C[C@@H:4]21
bonds: formed C1–C4, S2–O3
reaction energy: -45 ± 1 kcal/mol
barrier: 12 ± 1 kcal/mol

reactant: C1C(N=[O:3])=[CH:4]1.S=CS[CH:2]=[O:1]
product: S=CS[C@@H:2]1[O:1][C@@H:4]2CC2=N[O:3]1
bonds: formed O1–C4, C2–O3
reaction energy: -31 ± 1 kcal/mol
barrier: 16 ± 1 kcal/mol

reactant: C1C(N=[O:2])=[CH:3]1.O=[CH:1]SC=S
product: O=[C:1](SC=S)[CH:3]1C/C1=N/[OH:2]
bonds: broken C1–H4; formed C1–C3, H4–O2
reaction energy: -65 ± 1 kcal/mol
barrier: 26 ± 1 kcal/mol

reactant: O=N[C:3]1=C[CH2:4]1.S=CS[CH:2]=[O:1]
product: O=N[C:3]1([O:1][CH2:2]SC=S)C=[CH:4]1
bonds: broken C4–H5; formed O1–C3, C2–H5
reaction energy: -13 ± 1 kcal/mol
barrier: 32 ± 1 kcal/mol

reactant: C1=N[C@H:1]2O[C@@H:2]2[CH2:3][O:4]1
product: C(/N=[CH:1]/O[CH:2]=[CH2:3])=[O:4]
bonds: broken C1–C2, C3–O4
reaction energy: -62 ± 1 kcal/mol
barrier: 7 ± 1 kcal/mol

reactant: C1=N[C@H:1]2[O:2][C@@H:3]2CO1
product: C1=N[CH2:1][C:3](=[O:2])CO1
bonds: broken C1–O2, C3–H4; formed C1–H4
reaction energy: -73 ± 1 kcal/mol
barrier: 14 ± 1 kcal/mol

reactant: C1=N[C@H:1]2[O:2][C@@H:3]2CO1
product: C1=N[C:1](=[O:2])[CH2:3]CO1
bonds: broken C1–H4, O2–C3; formed C3–H4
reaction energy: -84 ± 1 kcal/mol
barrier: 18 ± 2 kcal/mol

reactant: NO/C(=C/[BH:2][CH3:1])[OH:3]
product: NOC(C=[BH:2])=[O:3].[CH4:1]
bonds: broken C1–B2, O3–H4; formed C1–H4
reaction energy: +32 ± 1 kcal/mol
barrier: 37 ± 1 kcal/mol

reactant: C[BH:1]/[CH:2]=C(/O[NH2:4])[OH:3]
product: C[BH-:1]1[CH2:2]C(=[O:3])O[NH2+:4]1
bonds: broken O3–H5; formed B1–N4, C2–H5
reaction energy: -30 ± 1 kcal/mol
barrier: 44 ± 1 kcal/mol

reactant: CB/C=[C:1](\[OH:2])[O:3]N
product: CBC=[C:1]=[O:2].N[OH:3]
bonds: broken C1–O3, O2–H4; formed O3–H4
reaction energy: +9 ± 1 kcal/mol
barrier: 49 ± 1 kcal/mol

reactant: N[C@H]1[C@@H]2[C@H]1[N:4]=[CH:3]2.SCC(C#[CH:1])=[CH2:2]
product: N[C@H]1[C@@H]2[C@H]1[N:4]1[CH:1]=C=C(CS)[CH2:2][C@@H:3]21
bonds: formed C1–N4, C2–C3
reaction energy: -26 ± 1 kcal/mol
barrier: 22 ± 1 kcal/mol

reactant: CCSC(/N=[CH:1]/C)=[CH:2]/C
product: CCSC1=N[C@@H:1](C)[C@H:2]1C
bonds: formed C1–C2
reaction energy: +1 ± 1 kcal/mol
barrier: 39 ± 1 kcal/mol

reactant: C/C=N/C(=[CH:1]\C)[S:2][CH2:3][CH3:4]
product: C/C=N/C([CH2:1]C)=[S:2].[CH2:3]=[CH2:4]
bonds: broken S2–C3, C4–H5; formed C1–H5
reaction energy: +20 ± 1 kcal/mol
barrier: 46 ± 1 kcal/mol

reactant: C/C=[C:2](\N=C\[CH3:1])[S:3]CC
product: CC=[C:2]=NC=[CH2:1].CC[SH:3]
bonds: broken C1–H4, C2–S3; formed S3–H4
reaction energy: +36 ± 1 kcal/mol
barrier: 69 ± 1 kcal/mol

reactant: C/C=N/C(=[CH:1]\C)[S:2][CH2:3]C
product: C/C=N/C([CH:1](C)[CH2:3]C)=[S:2]
bonds: broken S2–C3; formed C1–C3
reaction energy: -8 ± 1 kcal/mol
barrier: 74 ± 2 kcal/mol

reactant: CCSC(/N=[CH:1]/C)=[CH:2]/[CH3:3]
product: CCSC1=N[CH:1](C)[CH2:3][CH2:2]1
bonds: broken C3–H4; formed C1–C3, C2–H4
reaction energy: -21 ± 1 kcal/mol
barrier: 75 ± 1 kcal/mol

reactant: C=C(/C=C\[BH2:1])[C:2]#[C:3]P
product: C=C1C=C[BH:1]/[C:2]1=[CH:3]/P
bonds: broken B1–H4; formed B1–C2, C3–H4
reaction energy: -37 ± 1 kcal/mol
barrier: 22 ± 1 kcal/mol

reactant: CCC(C)(C)CC(=[NH:1])[CH2:2]F
product: CCC(C)(C)C/C([NH2:1])=[CH:2]\F
bonds: broken C2–H3; formed N1–H3
reaction energy: +5 ± 1 kcal/mol
barrier: 65 ± 1 kcal/mol

reactant: CCC(C)(C)[CH2:1]C(CF)=[NH:2]
product: CCC(C)(C)/[CH:1]=C(\CF)[NH2:2]
bonds: broken C1–H3; formed N2–H3
reaction energy: +6 ± 1 kcal/mol
barrier: 90 ± 1 kcal/mol

reactant: C=NP(C)/[N:1]=C(\CC)[OH:2]
product: C=NP(C)[NH:1]C(CC)=[O:2]
bonds: broken O2–H3; formed N1–H3
reaction energy: -11 ± 1 kcal/mol
barrier: 30 ± 1 kcal/mol

reactant: CC/[C:4](O)=N\[P:3](C)[N:2]=[CH2:1]
product: CC[CH:4](O)/N=[P:3]/C.[CH:1]#[N:2]
bonds: broken C1–H5, N2–P3; formed C4–H5
reaction energy: +33 ± 1 kcal/mol
barrier: 50 ± 1 kcal/mol

reactant: CC/C(=[N:3]\P(C)[N:2]=[CH2:1])[OH:4]
product: CCC([N:3]1P(C)[N:2]1[CH3:1])=[O:4]
bonds: broken O4–H5; formed C1–H5, N2–N3
reaction energy: +30 ± 1 kcal/mol
barrier: 72 ± 1 kcal/mol

reactant: C=N[P:1](/N=C(/O)[CH2:3]C)[CH3:2]
product: C=N/[P:1]=N/C(O)=[CH:3]\C.[CH4:2]
bonds: broken P1–C2, C3–H4; formed C2–H4
reaction energy: +37 ± 1 kcal/mol
barrier: 74 ± 1 kcal/mol

reactant: CP(/N=C(/O)[CH2:3]C)[N:2]=[CH2:1]
product: CP1N=C(O)[CH:3](C)[CH2:1][NH:2]1
bonds: broken C3–H4; formed C1–C3, N2–H4
reaction energy: -20 ± 1 kcal/mol
barrier: 89 ± 1 kcal/mol